Isomers, calculated energies in kcal/mol (electronic energies, gas phase; best shapes found; machine-learned potential, ±0.6 kcal/mol)

O=C(F)N(CO)OS < OCN1OSC1(O)F < O=C(F)[NH+](CO)O[S-]
0, 24, 42

---

CC1=C(C)C(C)(Br)CNC1 < C=C(C)[C@H](C)[C@@](C)(Br)C=N < C=NC/C(C)=C(/C)C(C)Br ≈ C=NCC(C)(Br)/C(C)=C/C < C=NCC(C)/C(C)=C(/C)Br
0, 16, 22, 22, 23

---

CP1CC=CCB1F < CP1BC=CC(F)C1 < C=C1BP(C)CC1F < CP1C[C@H](F)[C@@H]2CB21 < CP1B2C[C@H]2C[C@H]1F
0, 45, 49, 72, 76

---

C=C(C=S)C(=O)Br < C=CC(=S)C(=O)Br < O=C(Br)[C@]12C[C@H]1S2
0, 1, 22

---

O=C([O-])C(CC(F)F)C1CC1 < [O-]/C(O)=C(\CC(F)F)C1CC1 < [CH2-][C@H]1COC(=O)[C@H]1CC(F)F < [CH2-][C@H]1COC(=O)[C@@H]1CC(F)F < O=C1OCC[CH-]C1CC(F)F < O=C(O)[C@H](CC(F)F)[C@@H]1[CH-]C1 < O=C(O)[C@H](CC(F)F)[C@H]1[CH-]C1
0, 20, 40, 41, 42, 51, 56

---

CC/N=C(/CC)C(C)Cl < C=C(C(C)Cl)N(C)CC < C=C([C-](C)Cl)[NH+](C)CC
0, 9, 58

---

CC1C=C(C(=O)S)NO1 ≈ CC1C=C(C(O)=S)NO1 < CC1CC(C(=O)[S-])=[NH+]O1
0, 0, 5

---

CC(C)(C)C(Cc1cccs1)C(=O)[O-] < CC(C)(C)/C(Cc1cccs1)=C(/[O-])O < CC(C)(C)[C@H]1CC2=C[CH-][C@@H](OC1=O)S2
0, 25, 63

---

CC1(Cl)OCOC=C1F < CC(=O)/C(F)=C\OCCl < C/C(OCCl)=C(\F)C=O
0, 8, 10

---

C#CCC(CN)C(=O)[O-] < C#CC/C(CN)=C(\[O-])O < NCC1C[C-]=COC1=O < [C-]#CCC(CN)C(=O)O
0, 24, 26, 27